Easiest reactions found, calculated (gas phase, electronic energies; reactants and products apart)

Reactions of C#N.CC(=O)NCN

| product | reaction energy (kcal/mol) | barrier (kcal/mol) |
|---|---|---|
| C/C(=N/CN)OC=N | 10.4 ± 0.6 | 51.4 ± 0.6 |
| CC(=O)NCNC=N | -18.5 ± 0.6 | 54.4 ± 0.6 |
| CC(=O)N(C=N)CN | -10.4 ± 0.6 | 64.2 ± 0.7 |
| C=NOC(=C)NCN | 54.9 ± 0.6 | 74.4 ± 0.6 |

Reactions of C#N.NCCc1ccccc1

| product | reaction energy (kcal/mol) | barrier (kcal/mol) |
|---|---|---|
| NCC[C@@]12C=C[C@@H](C=C1)C=N2 | 23.6 ± 0.8 | 44.2 ± 0.8 |
| NCCC1=C[C@H]2C=C[C@@H]1N=C2 | 23.6 ± 0.8 | 46.0 ± 0.8 |

Reactions of C#N.CC(=O)CCN

| product | reaction energy (kcal/mol) | barrier (kcal/mol) |
|---|---|---|
| C/C(=C/CN)OC=N | 3.4 ± 0.6 | 40.8 ± 0.6 |
| C=C(CCN)OC=N | 6.4 ± 0.6 | 42.1 ± 0.6 |
| CC(=O)CCNC=N | -15.8 ± 0.6 | 52.0 ± 0.6 |
| CC(=O)CC(N)C=N | -10.0 ± 0.6 | 89.2 ± 2.1 |
| CC(=O)C(C=N)CN | -7.7 ± 0.6 | 90.0 ± 0.7 |

Reactions of F.NCC(N)=O

| product | reaction energy (kcal/mol) | barrier (kcal/mol) |
|---|---|---|
| NCC(N)(O)F | 0.7 ± 0.4 | 26.4 ± 0.4 |
| N.NCC(=O)F | 7.7 ± 0.4 | 30.1 ± 0.4 |
| NCF.N[C]O | 47.1 ± 0.4 | 69.5 ± 0.5 |

Reactions of F.NCO

| product | reaction energy (kcal/mol) | barrier (kcal/mol) |
|---|---|---|
| C=O.F.N | 14.6 ± 0.3 | 7.3 ± 0.3 |
| N.OCF | 3.6 ± 0.3 | 61.0 ± 0.3 |

Reactions of C=CCCN.F

| product | reaction energy (kcal/mol) | barrier (kcal/mol) |
|---|---|---|
| CC(F)CCN | -17.1 ± 0.4 | 42.9 ± 0.4 |
| NCCCCF | -12.7 ± 0.4 | 48.9 ± 0.4 |

Reactions of CS(=O)CN.F

| product | reaction energy (kcal/mol) | barrier (kcal/mol) |
|---|---|---|
| CSO.NCF | 0.9 ± 0.4 | 28.3 ± 0.5 |
| CN.CS(=O)F | 2.5 ± 0.4 | 59.1 ± 0.5 |
| CF.NCSO | 9.0 ± 0.4 | 64.0 ± 0.5 |
| C.NCS(=O)F | -3.7 ± 0.4 | 67.0 ± 0.5 |
| CS(=O)CF.N | 9.0 ± 0.4 | 67.1 ± 0.4 |

Reactions of F.NCOC(F)(F)F

| product | reaction energy (kcal/mol) | barrier (kcal/mol) |
|---|---|---|
| F.NCF.O=C(F)F | 9.6 ± 0.6 | 26.7 ± 0.6 |
| F.N=COC(F)(F)F.[H][H] | 31.2 ± 0.6 | 67.9 ± 0.6 |